Lowest calculated barriers found (gas phase, electronic energies; reactants and products apart; closed-shell steps only; from a machine-learned potential)

CCC1(O)OCCCC1=S
* CCC(=O)C(=S)CCCO, activation energy 193 ± 3 kJ/mol   ΔE +22 ± 3 kJ/mol
* CC/C(O)=C(/S)CCC=O, activation energy 206 ± 3 kJ/mol   ΔE +15 ± 3 kJ/mol
* CC[C@]12OCCC[C@@]1(S)O2, activation energy 214 ± 3 kJ/mol   ΔE +51 ± 3 kJ/mol
* CCC1(O)OCCC=C1S, activation energy 256 ± 3 kJ/mol   ΔE +2 ± 3 kJ/mol  ([1,3] hydrogen shift)
* CCC(=O)OCCCC=S, activation energy 315 ± 3 kJ/mol   ΔE -16 ± 3 kJ/mol
* C=CCC(=S)C(O)(O)CC, activation energy 336 ± 3 kJ/mol   ΔE +45 ± 3 kJ/mol
* CC.O=C1OCCCC1=S, activation energy 366 ± 3 kJ/mol   ΔE +40 ± 3 kJ/mol  (loss of ethane)

O[C@H]1C=C[C@H]1CC#CCl
* O/C=C/C=C\CC#CCl, activation energy 124 ± 3 kJ/mol   ΔE -48 ± 3 kJ/mol  (ring opening)
* Cl/C=C1\C[C@@H]2C=C[C@@H]2O1, activation energy 212 ± 3 kJ/mol   ΔE -136 ± 3 kJ/mol
* C=CC(C=O)CC#CCl, activation energy 311 ± 3 kJ/mol   ΔE -62 ± 3 kJ/mol
* ClC#CC[C@@H]1C[C@@H]2O[C@H]12, activation energy 321 ± 3 kJ/mol   ΔE +44 ± 3 kJ/mol

NOC(N)=C=S.O=C1CC=CP1
* N=C(ON)C(=S)C1(O)CC=CP1, activation energy 40 ± 4 kJ/mol   ΔE -154 ± 4 kJ/mol  (addition)
* NO/C(N)=C/SC1C=CC(=O)P1, activation energy 47 ± 4 kJ/mol   ΔE -186 ± 4 kJ/mol  (addition)
* N=C(ON)C(=S)C1CPC(=O)C1, activation energy 58 ± 9 kJ/mol   ΔE -200 ± 4 kJ/mol  (addition)
* NOC(N)(C=S)Oc1ccc[pH]1, activation energy 68 ± 4 kJ/mol   ΔE -116 ± 4 kJ/mol  (addition)
* NOC(=[NH2+])[C@@]1([S-])[C@H]2CC(=O)P[C@H]21, activation energy 82 ± 9 kJ/mol   ΔE -115 ± 4 kJ/mol  ([2+1] cycloaddition)

ClCN1C=C1
* C=N/C=C\Cl, activation energy 102 ± 8 kJ/mol   ΔE -222 ± 2 kJ/mol
* Cl/C=[N+]1/[CH-]C1, activation energy 224 ± 2 kJ/mol   ΔE +27 ± 2 kJ/mol  ([1,3] hydrogen shift)
* ClCC1C=N1, activation energy 241 ± 9 kJ/mol   ΔE -154 ± 2 kJ/mol  ([1,3] shift of a group)

NOC1=NC(=O)C(C=O)CC1
* NOC1=NC(O)=CCC1.[C-]#[O+], activation energy 190 ± 3 kJ/mol   ΔE +57 ± 3 kJ/mol  (loss of carbon monoxide)
* NN1C(=O)CCC(C=O)C1=O, activation energy 191 ± 3 kJ/mol   ΔE -137 ± 3 kJ/mol  ([1,3] shift of a group)
* NOC1=NC(=O)/C(=C/O)CC1, activation energy 278 ± 3 kJ/mol   ΔE +15 ± 3 kJ/mol  ([1,3] hydrogen shift)
* NOC1=CCC(C=O)C(O)=N1, activation energy 353 ± 3 kJ/mol   ΔE +73 ± 3 kJ/mol  ([1,5] hydrogen shift)

C=CN1CC=C(C)C1
* C/C=[N+]1\[CH-]C=C(C)C1, activation energy 198 ± 2 kJ/mol   ΔE +86 ± 2 kJ/mol  ([1,4] hydrogen shift)
* C=CC1(C)CC=NC1, activation energy 248 ± 9 kJ/mol   ΔE -26 ± 2 kJ/mol  ([3,3] sigmatropic shift)
* C=C(C)C1CC=NC1, activation energy 255 ± 2 kJ/mol   ΔE -28 ± 2 kJ/mol  ([3,3] sigmatropic shift)
* C=C.CC1=CCN=C1, activation energy 318 ± 2 kJ/mol   ΔE +54 ± 2 kJ/mol  (loss of ethylene)